[4+3] cycloaddition: 6 computed examples (electronic energies, gas phase; relative to separate molecules; ±0.7 kcal/mol)

barrier in kcal/mol
C#[N+][O-].C=CC(C)=O → CC1=CCON=CO1: 28.7
C#[N+][O-].C=CC(=O)CB(O)O → OB(O)CC1=CCON=CO1: 29.9
C#[N+][O-].CO/C=C/C(C)=O → COC1C=C(C)OC=NO1: 24.2
C=CC(=O)CS.C=[N+](C)[O-] → CN1COC(CS)=CCO1: 14.8
C#[N+][O-].C=C(C)/C=C/C(C)=O → C=C(C)C1C=C(C)OC=NO1: 30.9
C=CC(=O)CCl.C=[N+](C)[O-] → CN1COC(CCl)=CCO1: 14.4